Substituent effects on [R]C(C=C)OC=C (loss of acetaldehyde), calculated (electronic energies, gas phase; closed-shell steps only; lowest routes found)

R = dihydroxyboryl: C=COC(C=C)B(O)O → C=C=CB(O)O.CC=O

barrier, kJ/mol
C=COC(C=C)C(C)C → C=C=CC(C)C.CC=O: 239 ± 2
C=COC(C=C)C1CC1 → C=C=CC1CC1.CC=O: 242 ± 2
C=COC(C=C)CC → C=C=CCC.CC=O: 241 ± 1
C=CCOC=C → C=C=C.CC=O: 250 ± 1
C=COC(C#N)C=C → C=C=CC#N.CC=O: 229 ± 2
C=COC(C=C)c1ccc(N)cc1 → C=C=Cc1ccc(N)cc1.CC=O: 216 ± 4
C=COC(C=C)S(C)=O → C=C=CS(C)=O.CC=O: 236 ± 3
C=COC(S)C=C → C=C=CS.CC=O: 226 ± 2
C=COC(C=C)C(=C)C → C=C=CC(=C)C.CC=O: 221 ± 2
C=CCC(C=C)OC=C → C=C=CCC=C.CC=O: 245 ± 2
C=COC(F)C=C → C=C=CF.CC=O: 277 ± 2
C=COC(C=C)CCl → C=C=CCCl.CC=O: 232 ± 2
C=COC(C=C)CC(=O)O → C=C=CCC(=O)O.CC=O: 241 ± 2
C=COC(O)C=C → C=C=CO.CC=O: 239 ± 1
C=COC(C=C)S(C)(=O)=O → C=C=CS(C)(=O)=O.CC=O: 232 ± 3
C=COC(C=C)CC#N → C=C=CCC#N.CC=O: 248 ± 3
C=COC(C)C=C → C=C=CC.CC=O: 241 ± 1
C=COC(C=C)CN → C=C=CCN.CC=O: 251 ± 2
C=COC([SiH3])C=C → C=C=C[SiH3].CC=O: 214 ± 2
C#CC(C=C)OC=C → C#CC=C=C.CC=O: 224 ± 1
C=COC(C=C)P(C)C → C=C=CP(C)C.CC=O: 214 ± 3
C=COC(C=C)CF → C=C=CCF.CC=O: 236 ± 2
C=COC(C=C)[Si](C)(C)C → C=C=C[Si](C)(C)C.CC=O: 215 ± 3
C=COC(C=C)CO → C=C=CCO.CC=O: 240 ± 1
C=COC(C=C)N(C)C → C=C=CN(C)C.CC=O: 184 ± 3
C=COC(C=C)OC → C=C=COC.CC=O: 229 ± 2
C=COC(C=C)C(F)F → C=C=CC(F)F.CC=O: 246 ± 3
C=COC(C=C)B(O)O → C=C=CB(O)O.CC=O: 215 ± 3
C=COC(C=C)C(F)(F)F → C=C=CC(F)(F)F.CC=O: 248 ± 3
C=COC(C=C)CCO → C=C=CCCO.CC=O: 245 ± 2